Computed activation energies (electronic energies, gas phase; relative to separate molecules; closed-shell steps only; machine-learned potential)

C/N=C(/Br)SC.NC1CPSC1

| product | barrier (eV) |
|---|---|
| C/N=C(/Br)NC1CPSC1.CS | 1.79 ± 0.04 |


CC(C)C(C)(C#CS)CS

| product | barrier (eV) |
|---|---|
| C=S.CC(=C=CS)C(C)C | 1.89 ± 0.03 |
| CC(C)[C@]1(C)CS[C@@H]1[C]S | 1.95 ± 0.03 |
| CC(C)C(C)(C=C=S)CS | 2.06 ± 0.03 |
| CC(C)C1(C)C=C(S)SC1 | 2.53 ± 0.03 |
| C=CC.CC(=C=CS)CS | 2.65 ± 0.03 |
| C=S.CC(C)C(C)C#CS | 3.44 ± 0.03 |


CN1CC2=CCN21

| product | barrier (eV) |
|---|---|
| C=CC1=NN(C)C1 | 0.45 ± 0.02 |


CONOC(F)C(C)(C)O

| product | barrier (eV) |
|---|---|
| CC(C)(O)C(=O)F.CON | 1.87 ± 0.09 |
| C=O.CC(C)(O)C(F)ON | 2.52 ± 0.03 |
| C=C(C)C(F)ONOC.O | 3.18 ± 0.03 |
| CONOC(F)=C(C)C.O | 3.59 ± 0.03 |
| COC(F)C(C)(C)O.N=O | 3.63 ± 0.03 |


CC(F)OOBr.NNCC=S

| product | barrier (eV) |
|---|---|
| C[C@H](F)OOS[C@@H](Br)CNN | 0.74 ± 0.09 |


C=C=NC1=C(F)SNO1

| product | barrier (eV) |
|---|---|
| C=C=NC(=O)[C-](F)[S+]=N | 0.72 ± 0.03 |
| C=C1N=C2ONSC12F | 1.67 ± 0.03 |
| C#C/N=C1/ONSC1F | 2.37 ± 0.03 |


CC1(O)CON1.F/C=C1\NS1

| product | barrier (eV) |
|---|---|
| C[C@]1(O[C@H](F)[C@H]2NS2)CON1 | 2.36 ± 0.04 |


CC(=S)/C=C(\O)Cl

| product | barrier (eV) |
|---|---|
| C/C(S)=C/C(=O)Cl | 0.07 ± 0.02 |
| CC(=S)C=C=O.Cl | 2.51 ± 0.02 |
| CC(=S)CC(=O)Cl | 2.88 ± 0.02 |
| C.O=C(Cl)C=C=S | 2.93 ± 0.02 |